Isomers by computed energy, kcal/mol (electronic energies, gas phase; best shapes found; ±0.4 kcal/mol)

isomer,energy
CCCC1=[O+]C(C)(C)C1,0.0
CC(C)(C)/[O+]=C/C1CC1,8.8
CCC=C=[O+]C(C)(C)C,25.6
CC(C)(C)[OH+]C1=CCC1,33.7
CC1C=C1[OH+]C(C)(C)C,65.6